Loss of water: 6 computed examples (gas phase, no zero-point energy; products apart; closed-shell steps only; machine-learned potential, ±0.6 kcal/mol)

barrier, reaction energy in kcal/mol
C/C(N)=C(\CO)SS → C=C(N)C(=C)SS.O: 57.8, 14.3
CC(NO)NSC#CCl → CC(=N)NSC#CCl.O: 63.4, -32.5
OCC[SiH2]CC1CO1 → C=C[SiH2]CC1CO1.O: 66.7, 13.7
Cc1ccc(C[SiH2]CC(=O)O)cc1 → Cc1ccc(C[SiH2]C=C=O)cc1.O: 72.1, 29.9
CC#CC(O)(CC)CF → CC#C/C(=C/F)CC.O: 72.3, 10.1
O=C(O)C[SiH2]CCCl → O.O=C=C[SiH2]CCCl: 75.1, 30.6